Calculated reaction path (electronic energies, gas phase; machine-learned potential, ±0.7 kcal/mol)

COCC(N)(O)C[N+](=O)[O-] → C=[N+]([O-])O.COCC(N)=O

20
reactant, positions in Å
C -0.74 0.34 -0.10
O -2.01 0.62 0.43
N -0.29 1.42 -0.95
C -0.73 -1.04 -0.78
C 0.19 0.27 1.10
O 1.50 0.02 0.63
C 2.44 0.07 1.68
N -1.45 -0.98 -2.08
O -2.60 -0.53 -2.06
O -0.87 -1.34 -3.09
H -2.65 0.46 -0.27
H -0.88 1.52 -1.78
H 0.66 1.27 -1.24
H 0.28 -1.35 -1.01
H -1.25 -1.77 -0.17
H 0.13 1.23 1.62
H -0.14 -0.52 1.78
H 3.41 -0.15 1.24
H 2.22 -0.66 2.45
H 2.47 1.07 2.13

20
transition state, 28.9 kcal/mol above the reactant
C -0.71 0.66 -0.11
O -1.98 0.77 0.16
N -0.18 1.27 -1.17
C -0.79 -1.49 -0.76
C 0.20 0.46 1.07
O 1.50 0.22 0.61
C 2.44 0.17 1.68
N -1.50 -1.06 -1.82
O -2.74 -0.71 -1.60
O -0.96 -0.79 -2.90
H -2.51 0.24 -0.59
H -0.75 1.33 -2.01
H 0.80 1.08 -1.33
H 0.22 -1.80 -0.97
H -1.37 -1.90 0.06
H 0.16 1.39 1.66
H -0.18 -0.35 1.69
H 3.41 -0.02 1.24
H 2.19 -0.63 2.37
H 2.46 1.12 2.22

20
product, -3.4 kcal/mol relative to the reactant
C 0.01 0.32 0.43
O -1.13 -0.09 0.64
N 0.73 0.04 -0.65
C -2.69 -2.96 -2.68
C 0.67 1.19 1.47
O 1.99 1.51 1.10
C 2.60 2.37 2.03
N -2.04 -2.06 -2.02
O -2.62 -1.65 -0.85
O -0.95 -1.53 -2.35
H -1.96 -1.05 -0.41
H 0.29 -0.53 -1.37
H 1.65 0.42 -0.74
H -2.27 -3.28 -3.62
H -3.61 -3.31 -2.26
H 0.06 2.10 1.58
H 0.65 0.66 2.43
H 3.62 2.56 1.68
H 2.64 1.91 3.02
H 2.07 3.32 2.09

Bond lengths, start to saddle to product (Å; atoms in order): C1-C4 1.54, 2.25, 5.27; O2-H11 0.96, 1.07, 1.64; O9-H11 2.05, 1.41, 1.00